Calculated reaction energies (electronic energies, gas phase; reactants and products apart; closed-shell steps only; machine-learned potential)

{"reactant": "N=CNCPS", "reactions_kcal_mol": [{"product": "N/C=N/CPS", "reaction_energy": -1.3, "error": 0.4, "type": "[1,3] hydrogen shift"}, {"product": "CNC=N.P=S", "reaction_energy": 21.6, "error": 0.4}]}
{"reactant": "N#CC1(N=O)COCO1", "reactions_kcal_mol": [{"product": "N#C/C(COC=O)=N/O", "reaction_energy": -33.7, "error": 0.6}, {"product": "N#CC1=COCO1.N=O", "reaction_energy": 24.6, "error": 0.6}, {"product": "C=O.N#CC1=NOCO1", "reaction_energy": 2.6, "error": 0.6, "type": "loss of formaldehyde"}, {"product": "N=C=C(COC=O)N=O", "reaction_energy": -3.4, "error": 0.6}]}
{"reactant": "C[C@H]1S[C@]1(C)O", "reactions_kcal_mol": [{"product": "CC(=O)C(C)S", "reaction_energy": -8.9, "error": 0.4}, {"product": "C=C(O)C(C)S", "reaction_energy": 2.4, "error": 0.4}, {"product": "CC(C)(O)C=S", "reaction_energy": 1.4, "error": 0.4}, {"product": "C/C(O)=C(\\C)S", "reaction_energy": -2.1, "error": 0.4}, {"product": "CC(=S)C(C)O", "reaction_energy": -0.2, "error": 0.4}, {"product": "C=CC(C)(O)S", "reaction_energy": 5.8, "error": 0.4}, {"product": "C=C1SC1C.O", "reaction_energy": 23.5, "error": 0.4, "type": "loss of water"}]}
{"reactant": "C=C1C(=O)CNC1=S", "reactions_kcal_mol": [{"product": "C=C1C(=O)CN=C1S", "reaction_energy": 10.0, "error": 0.6, "type": "[1,3] hydrogen shift"}, {"product": "C=C1C(=S)NC=C1O", "reaction_energy": 10.5, "error": 0.6, "type": "[1,3] hydrogen shift"}, {"product": "CC1=C([S-])[NH+]=CC1=O", "reaction_energy": 19.2, "error": 2.1, "type": "[1,4] hydrogen shift"}, {"product": "C=C1C(=S)N2CC12O", "reaction_energy": 57.1, "error": 0.6}]}
{"reactant": "C=CC1(O)C=CS1", "reactions_kcal_mol": [{"product": "C=C/C(O)=C\\C=S", "reaction_energy": -12.9, "error": 0.5, "type": "ring opening"}, {"product": "C=C/C(O)=C/C=S", "reaction_energy": -21.5, "error": 0.5, "type": "ring opening"}, {"product": "C=CC(=O)CC=S", "reaction_energy": -12.8, "error": 0.5}]}
{"reactant": "CC(N)(N)CCl.COC1=C2CC21", "reactions_kcal_mol": [{"product": "COC1=CCC1CC(N)(N)CCl", "reaction_energy": -68.0, "error": 0.8}, {"product": "CO[C@]1(N[C@](C)(N)CCl)[C@H]2C[C@H]21", "reaction_energy": -42.6, "error": 0.8, "type": "addition"}]}
{"reactant": "C=C1CC(C)=CB(CNC)N1", "reactions_kcal_mol": [{"product": "CNCB1C=C(C)C=C(C)N1", "reaction_energy": -18.6, "error": 0.8}, {"product": "C=C1C=C(C)C=[B-](CNC)[NH2+]1", "reaction_energy": 37.3, "error": 0.8, "type": "hydrogen shift"}, {"product": "CNCB1C=C(C)[C@H]2C[C@H]2N1", "reaction_energy": 11.0, "error": 0.8}, {"product": "C=C1C=[B-](CNC)[NH+]=C(C)C1", "reaction_energy": 28.9, "error": 0.8, "type": "[1,5] hydrogen shift"}]}
{"reactant": "C=C/C(CCN)=C(/N)CC", "reactions_kcal_mol": [{"product": "C/C=C(N)/C(=C\\C)CCN", "reaction_energy": 3.6, "error": 0.7, "type": "[1,5] hydrogen shift"}, {"product": "C=C[C@@]1(CCN)[C@@H](C)[C@H]1N", "reaction_energy": 17.1, "error": 0.7}]}
{"reactant": "C=C(C)SCC(C)(C)F", "reactions_kcal_mol": [{"product": "C=C(C)CSC(=C)C.F", "reaction_energy": 18.1, "error": 0.6, "type": "loss of hydrogen fluoride"}, {"product": "C=C(C)SC=C(C)C.F", "reaction_energy": 14.6, "error": 0.6, "type": "loss of hydrogen fluoride"}, {"product": "C[C-](C)[S+]1CC(C)(F)C1", "reaction_energy": 51.8, "error": 0.6}, {"product": "C=C1CC(C)(C)CS1.F", "reaction_energy": -4.2, "error": 0.6, "type": "loss of hydrogen fluoride"}, {"product": "C=C=C.CC(C)(F)CS", "reaction_energy": 36.3, "error": 0.7}, {"product": "C[C@H]1CC[C@](C)(F)CS1", "reaction_energy": -20.5, "error": 0.6}]}
{"reactant": "CC1C=N[C]N1C", "reactions_kcal_mol": [{"product": "C/C=C\\N=C=NC", "reaction_energy": -22.5, "error": 0.5, "type": "ring opening"}, {"product": "CC1C=N1.[C-]#[N+]C", "reaction_energy": 26.8, "error": 0.5}]}
{"reactant": "CCNC=O.OC(O)CCF", "reactions_kcal_mol": [{"product": "CCN[C@H](O)O[C@@H](O)CCF", "reaction_energy": 1.8, "error": 0.8, "type": "addition"}, {"product": "CCN.O=COC(O)CCF", "reaction_energy": 8.5, "error": 0.8}, {"product": "CCN.O=CC(CF)C(O)O", "reaction_energy": 17.6, "error": 0.8}]}
{"reactant": "NC1CC(=O)C1=S", "reactions_kcal_mol": [{"product": "C=C(O)C(=S)C=N", "reaction_energy": -4.2, "error": 0.5}, {"product": "C=CN.O=C=C=S", "reaction_energy": 43.9, "error": 2.1, "type": "retro-[2+2] cycloaddition"}, {"product": "N=CCC(=O)C=S", "reaction_energy": -4.4, "error": 0.5}]}